Isomers by computed energy, kcal/mol (electronic energies, gas phase; best shapes found)

| isomer | energy |
|---|---|
| C=NC/C=N\C(=O)F | 0.0 |
| FC12CN(CC=N1)O2 | 45.1 ± 0.6 |
| [O-]N1CC=[N+]=C(F)C1 | 67.5 ± 2.1 |